Computed reactions and their energies (electronic energies, gas phase; relative to the pair in contact; products in contact; from a machine-learned potential, ±0.5 kcal/mol)

ClC/[CH:1]=C/[CH2:2][Cl:3].[Cl-:4]>>ClC[CH:1](C=[CH2:2])[Cl:4].[Cl-:3]
broken C2-Cl3; formed C1-Cl4
energy change +1 kcal/mol

Cl[CH2:1]/C=C/[CH2:2][Cl:3].[Cl-:4]>>Cl/[CH:1]=C\C=[CH2:2].[Cl-:3].[ClH:4]
broken C1-H5, C2-Cl3; formed H5-Cl4
energy change -3 kcal/mol

ClC/C=[CH:1]/[CH2:2][Cl:3].[Cl-:4]>>ClCC=[C:1]=[CH2:2].[Cl-:3].[ClH:4]
broken C1-H5, C2-Cl3; formed H5-Cl4
energy change +23 kcal/mol

* * *

CC(C)/[CH:1]=C/[CH2:2][Cl:3].[Cl-:4]>>CC(C)[CH:1](C=[CH2:2])[Cl:4].[Cl-:3]
broken C2-Cl3; formed C1-Cl4
energy change -3 kcal/mol

C[CH:3](C)/C=C/[CH2:1][Cl:2].[Cl-:4]>>C[C:3](C)=CC=[CH2:1].[Cl-:2].[ClH:4]
broken C1-Cl2, C3-H5; formed H5-Cl4
energy change -4 kcal/mol

CC(C)/C=[CH:1]/[CH2:2][Cl:3].[Cl-:4]>>CC(C)C=[C:1]=[CH2:2].[Cl-:3].[ClH:4]
broken C1-H5, C2-Cl3; formed H5-Cl4
energy change +13 kcal/mol

C[CH:3](/C=C/[CH2:1][Cl:2])[CH3:4].[Cl-:5]>>C/[CH:3]=C/C=[CH2:1].[CH3:4][Cl:5].[Cl-:2]
broken C1-Cl2, C3-C4; formed C4-Cl5
energy change +15 kcal/mol

* * *

Fc1ccc(/[CH:1]=C/[CH2:2][Cl:3])cc1.[Cl-:4]>>Fc1ccc([CH:1](C=[CH2:2])[Cl:4])cc1.[Cl-:3]
broken C2-Cl3; formed C1-Cl4
energy change +2 kcal/mol

* * *

CC/[CH:1]=C/[CH2:2][Cl:3].[Cl-:4]>>CC[CH:1](C=[CH2:2])[Cl:4].[Cl-:3]
broken C2-Cl3; formed C1-Cl4
energy change -3 kcal/mol

C[CH2:3]/C=C/[CH2:1][Cl:2].[Cl-:4]>>C/[CH:3]=C/C=[CH2:1].[Cl-:2].[ClH:4]
broken C1-Cl2, C3-H5; formed H5-Cl4
energy change +10 kcal/mol

CC/C=[CH:1]/[CH2:2][Cl:3].[Cl-:4]>>CCC=[C:1]=[CH2:2].[Cl-:3].[ClH:4]
broken C1-H5, C2-Cl3; formed H5-Cl4
energy change +15 kcal/mol

* * *

N/[CH:1]=C/[CH2:2][Cl:3].[Cl-:4]>>N[CH:1](C=[CH2:2])[Cl:4].[Cl-:3]
broken C2-Cl3; formed C1-Cl4
energy change +9 kcal/mol

N/C=[CH:1]/[CH2:2][Cl:3].[Cl-]>>NC=[C:1]=[CH2:2].[Cl-].[ClH:3]
broken C1-H4, C2-Cl3; formed Cl3-H4
energy change +22 kcal/mol

* * *

NC/[CH:1]=C/[CH2:2][Cl:3].[Cl-:4]>>NC[CH:1](C=[CH2:2])[Cl:4].[Cl-:3]
broken C2-Cl3; formed C1-Cl4
energy change +1 kcal/mol

N[CH2:3]/C=C/[CH2:1][Cl:2].[Cl-:4]>>N/[CH:3]=C/C=[CH2:1].[Cl-:2].[ClH:4]
broken C1-Cl2, C3-H5; formed H5-Cl4
energy change +1 kcal/mol

NC/C=[CH:1]/[CH2:2][Cl:3].[Cl-]>>NCC=[C:1]=[CH2:2].[Cl-].[ClH:3]
broken C1-H4, C2-Cl3; formed Cl3-H4
energy change +14 kcal/mol

* * *

ClC/C=C\[S:1][CH3:2].[Cl-:3]>>ClC/C=C\[S-:1].[CH3:2][Cl:3]
broken S1-C2; formed C2-Cl3
energy change +12 kcal/mol

* * *

N#Cc1ccc(/[CH:1]=C/[CH2:2][Cl:3])cc1.[Cl-:4]>>N#Cc1ccc([CH:1](C=[CH2:2])[Cl:4])cc1.[Cl-:3]
broken C2-Cl3; formed C1-Cl4
energy change +2 kcal/mol